Calculated reactions (electronic energies, gas phase; ±0.6 kcal/mol)

From COc1ccc(Cl)[nH]1

| product | barrier (kcal/mol) | kind |
|---|---|---|
| COC1=NC(Cl)C=C1 | 50.2 | [1,5] hydrogen shift |
| COC1C=CC(Cl)=N1 | 51.8 | [1,5] hydrogen shift |
| COC1=CC=C=N1.Cl | 83.1 | loss of hydrogen chloride |
| Cl[C@H]1C=C[C@]2(CO2)N1 | 87.6 |  |